Easiest reactions found, calculated (gas phase, no zero-point energy; relative to separate molecules; products apart, ions in contact; closed-shell steps only)

{
  "reactant": "C=C(C)C(C)(C)/C=C/C",
  "reactions_kcal_mol": [
    {
      "product": "C=CC1C(C)(C)C1(C)C",
      "reaction_energy": 6.6,
      "barrier": 56.4,
      "error": 0.4
    },
    {
      "product": "C=C1CC(CC)C1(C)C",
      "reaction_energy": 3.5,
      "barrier": 62.9,
      "error": 2.0
    }
  ]
}

* * *

{
  "reactant": "C=CC1(C)CC(=O)OC1=S",
  "reactions_kcal_mol": [
    {
      "product": "C=CC1(C)CC(=O)SC1=O",
      "reaction_energy": -7.7,
      "barrier": 58.0,
      "error": 0.7,
      "type": "[1,3] shift of a group"
    },
    {
      "product": "C=CC(C)(C=C=O)C(O)=S",
      "reaction_energy": 26.4,
      "barrier": 60.2,
      "error": 0.7
    },
    {
      "product": "C[C@@H]1[C@@H]2C(=O)OC(=S)[C@]12C",
      "reaction_energy": 0.5,
      "barrier": 73.1,
      "error": 2.1
    },
    {
      "product": "C=CC1(C)C=C(O)OC1=S",
      "reaction_energy": 21.8,
      "barrier": 82.3,
      "error": 0.7,
      "type": "[1,3] hydrogen shift"
    },
    {
      "product": "C[C@@]12CC(=O)OC[C@@H]1C2=S",
      "reaction_energy": 25.2,
      "barrier": 83.8,
      "error": 0.7
    },
    {
      "product": "C=C=C(C)C(=S)OC(=C)O",
      "reaction_energy": 47.1,
      "barrier": 88.7,
      "error": 0.7
    }
  ]
}

* * *

{
  "reactant": "C[C@@H](O)[Si@@H](C)[C@@](C)(F)NO",
  "reactions_kcal_mol": [
    {
      "product": "CC(=N)F.C[C@@H](O)[Si@@H](C)O",
      "reaction_energy": -58.4,
      "barrier": 39.3,
      "error": 0.7
    },
    {
      "product": "C=C[Si@@H](C)[C@@](C)(F)NO.O",
      "reaction_energy": 11.0,
      "barrier": 72.7,
      "error": 0.7,
      "type": "loss of water"
    },
    {
      "product": "C/C=[Si](\\C)C(C)(F)NO.O",
      "reaction_energy": 32.4,
      "barrier": 77.3,
      "error": 0.7,
      "type": "loss of water"
    },
    {
      "product": "C=C(F)[Si@H](C)[C@@H](C)O.NO",
      "reaction_energy": 26.4,
      "barrier": 78.8,
      "error": 0.7
    },
    {
      "product": "C/C(NO)=[Si](\\C)F.CC=O.[H][H]",
      "reaction_energy": 28.8,
      "barrier": 79.9,
      "error": 0.7
    }
  ]
}

* * *

{
  "reactant": "CC(=S)C(Cl)C#N",
  "reactions_kcal_mol": [
    {
      "product": "C/C(S)=C(\\Cl)C#N",
      "reaction_energy": -4.4,
      "barrier": 53.0,
      "error": 0.5,
      "type": "[1,3] hydrogen shift"
    },
    {
      "product": "C=C(S)C(Cl)C#N",
      "reaction_energy": 2.8,
      "barrier": 63.0,
      "error": 0.5,
      "type": "[1,3] hydrogen shift"
    },
    {
      "product": "CC(=S)N=C=CCl",
      "reaction_energy": 24.7,
      "barrier": 72.8,
      "error": 0.5,
      "type": "[1,3] shift of a group"
    },
    {
      "product": "C=C=S.N=C=CCl",
      "reaction_energy": 52.5,
      "barrier": 73.2,
      "error": 0.5
    },
    {
      "product": "Cc1sncc1Cl",
      "reaction_energy": -20.1,
      "barrier": 75.4,
      "error": 0.5
    }
  ]
}

* * *

{
  "reactant": "C/C(=C/O)ON(C)S",
  "reactions_kcal_mol": [
    {
      "product": "C/C([O-])=C/O.CN=[SH+]",
      "reaction_energy": 1.1,
      "barrier": 12.0,
      "error": 2.1,
      "type": "dissociation"
    }
  ]
}

* * *

{
  "reactant": "CCC1=CCC1.OC(O)CC=S",
  "reactions_kcal_mol": [
    {
      "product": "CCC1=CCC1SCCC(O)O",
      "reaction_energy": -24.3,
      "barrier": 20.7,
      "error": 0.8,
      "type": "addition"
    },
    {
      "product": "CC[C@@H]1CC[C@H]1O[C@@H](O)CC=S",
      "reaction_energy": -20.6,
      "barrier": 54.2,
      "error": 0.8,
      "type": "addition"
    }
  ]
}